Calculated barriers (gas phase, electronic energies; closed-shell steps only)

CCO[C@@H](C)[C@]1(C)C[C@H]1F
- CCO/C(C)=C(\C)CCF: Ea = 292 ± 3 kJ/mol

* * *

O=C(O)C1=COC1=O
- O=C=C(C=O)C(=O)O: Ea = 3 ± 1 kJ/mol  (ring opening)
- C#CC(=O)O.O=C=O: Ea = 200 ± 2 kJ/mol  (retro-[2+2] cycloaddition)